Calculated reactions (gas phase, no zero-point energy)

Cl[Si@H:1]1[C@H:2]2[CH2:3][N:4]12>>Cl/[SiH:1]=[N:4]\[CH:2]=[CH2:3]
broken Si1–C2, C3–N4
barrier 39.6 ± 0.4 kcal/mol

Cl[Si@H]1[C@H:1]2C[N:2]12>>Cl[SiH]1[C-:1]2C[NH+:2]12
broken C1–H3; formed N2–H3
barrier 56.9 ± 0.3 kcal/mol

CNC(=O)/C(C)=C1\[C:1][S:3][C:2]1=C=S>>CNC(=O)/C(C)=C1\[C:1](=[S:3])[C:2]1=C=S
broken C2–S3; formed C1–C2
barrier 16.4 ± 2.2 kcal/mol

CN(C)[C:1](C)(C)/[N:2]=[CH:3]/[Br:4]>>C[N+](C)=[C:1](C)C.[Br-:4].[N:2]#[CH:3]
broken C1–N2, C3–Br4
barrier 30.1 ± 0.7 kcal/mol

CC(C)(/N=[CH:2]/[Br:3])[N:1](C)C>>CC1(C)N=[CH:2][N+:1]1(C)C.[Br-:3]
broken C2–Br3; formed N1–C2
barrier 42.6 ± 0.6 kcal/mol

C[N:1](C)[C:2](C)(/N=C/Br)[CH3:3]>>C[C:2](/N=C/Br)=[CH2:3].C[NH:1]C
broken N1–C2, C3–H4; formed N1–H4
barrier 67.0 ± 0.7 kcal/mol

C=C(Cl)[CH:1]([F:2])[NH:3]C>>C=C(Cl)/[CH:1]=[N:3]/C.[FH:2]
broken C1–F2, N3–H4; formed F2–H4
barrier 42.2 ± 0.5 kcal/mol

C=C(Cl)[CH:1]([F:2])[NH:3]C>>C=C(Cl)/[CH:1]=[N:3]\C.[FH:2]
broken C1–F2, N3–H4; formed F2–H4
barrier 43.7 ± 0.5 kcal/mol

C=[C:1]([Cl:2])[CH:3](F)NC>>C=[C:1]=[C:3](F)NC.[ClH:2]
broken C1–Cl2, C3–H4; formed Cl2–H4
barrier 84.7 ± 0.5 kcal/mol

CNC(F)[C:2](=[CH2:1])[Cl:3]>>CNC(F)/[CH:2]=[CH:1]\[Cl:3]
broken C1–H4, C2–Cl3; formed C1–Cl3, C2–H4
barrier 97.7 ± 0.5 kcal/mol